Easiest reactions found, calculated (electronic energies, gas phase; reactants and products apart; closed-shell steps only; from a machine-learned potential)

Reactions of CC/C(C)=C(/C)NCO
1. C=O.CCC(C)C(C)=N; activation energy 33.0 ± 0.6 kcal/mol   reaction energy +11.3 ± 0.6 kcal/mol
2. C=O.CC/C(C)=C(/C)N; activation energy 42.1 ± 0.6 kcal/mol   reaction energy +15.1 ± 0.6 kcal/mol
3. C=N/C(C)=C(/C)CC.O; activation energy 58.6 ± 0.6 kcal/mol   reaction energy +11.8 ± 0.6 kcal/mol

Reactions of C=C1CCC2=C(C)CN12
1. C=C1CCC(C(=C)C)=N1; activation energy 22.9 ± 0.6 kcal/mol   reaction energy -31.9 ± 0.6 kcal/mol
2. CC1=CN2[C@]3(C)CC[C@]123; activation energy 64.0 ± 0.6 kcal/mol   reaction energy +29.7 ± 0.6 kcal/mol
3. C#CCCC1=NCC1C; activation energy 82.6 ± 0.6 kcal/mol   reaction energy +13.9 ± 0.6 kcal/mol
4. C=NC(=C)CCC#CC; activation energy 83.4 ± 0.7 kcal/mol   reaction energy +9.5 ± 0.6 kcal/mol
5. C[C@]12CN3[C@]4(CC[C@@]314)C2; activation energy 84.3 ± 2.1 kcal/mol   reaction energy +49.6 ± 0.6 kcal/mol

Reactions of C/C=N/C1CCCSS1
1. C=CCSS/C=N\CC; activation energy 63.4 ± 0.6 kcal/mol   reaction energy +20.6 ± 0.6 kcal/mol
2. C=CNC1CCCSS1; activation energy 68.9 ± 0.6 kcal/mol   reaction energy +4.4 ± 0.6 kcal/mol
3. CC1=NC(S)CCCS1; activation energy 72.3 ± 2.1 kcal/mol   reaction energy +5.0 ± 0.6 kcal/mol
4. C=CCC(/N=C/C)SS; activation energy 79.7 ± 2.1 kcal/mol   reaction energy +19.8 ± 0.6 kcal/mol
5. C/C=N/C(S)CCC=S; activation energy 81.1 ± 2.1 kcal/mol   reaction energy +24.5 ± 0.6 kcal/mol
6. C[C@H]1N[C@H]2C[C@@H]1CSS2; activation energy 104.5 ± 0.7 kcal/mol   reaction energy -9.1 ± 0.6 kcal/mol

Reactions of C#CB(C)C(C)(N)C=C
1. C#C[B-](C)(C)C(=[NH2+])C=C; activation energy 18.5 ± 0.6 kcal/mol   reaction energy +2.3 ± 0.6 kcal/mol
2. C#C[BH-](C)/[NH+]=C(\C)C=C; activation energy 46.1 ± 0.6 kcal/mol   reaction energy -7.1 ± 0.6 kcal/mol
3. C=C=BC.C=CC(C)=N; activation energy 57.7 ± 0.6 kcal/mol   reaction energy +37.7 ± 0.6 kcal/mol
4. C#CB(C)C(C)([NH3+])[C-]=C; activation energy 61.5 ± 0.6 kcal/mol   reaction energy +58.0 ± 0.6 kcal/mol
5. C#CB(C)[C@]1(C)N[C@H]1C; activation energy 76.8 ± 0.6 kcal/mol   reaction energy +2.6 ± 0.6 kcal/mol

Reactions of NCN1CNC=C1Cl
1. C=N.ClC1=NCNC1; activation energy 44.5 ± 0.6 kcal/mol   reaction energy +9.5 ± 0.6 kcal/mol
2. C=N.ClC1=CNCN1; activation energy 62.6 ± 0.6 kcal/mol   reaction energy +21.4 ± 0.6 kcal/mol

Reactions of CC#C[SiH2]O.Cn1ocnc1=S
1. C=C=C([SiH2]O)C1(S)N=CON1C; activation energy 41.0 ± 0.8 kcal/mol   reaction energy +3.3 ± 0.8 kcal/mol
2. CC(=C=[SiH]O)SC1N=CON1C; activation energy 42.0 ± 0.8 kcal/mol   reaction energy +21.4 ± 0.8 kcal/mol
3. CC1=C([SiH2]O)SC2=NC1ON2C; activation energy 45.0 ± 0.9 kcal/mol   reaction energy +20.6 ± 0.8 kcal/mol
4. C=C=C([SiH2]O)SC1N=CON1C; activation energy 45.8 ± 0.8 kcal/mol   reaction energy +6.5 ± 0.8 kcal/mol

Reactions of C=NCC(S)CC
1. CCC1CNCS1; activation energy 36.0 ± 0.5 kcal/mol   reaction energy -15.3 ± 0.5 kcal/mol
2. C=NC.CCC=S; activation energy 44.8 ± 0.5 kcal/mol   reaction energy +23.5 ± 0.5 kcal/mol
3. C/C=C/S.C=NC; activation energy 57.7 ± 0.5 kcal/mol   reaction energy +24.5 ± 0.5 kcal/mol
4. CCC1CN(C)S1; activation energy 83.1 ± 0.5 kcal/mol   reaction energy +13.4 ± 0.5 kcal/mol

Reactions of CC(O)OC(=N)COO
1. CC=O.NC(=O)COO; activation energy 41.9 ± 0.6 kcal/mol   reaction energy +1.4 ± 0.6 kcal/mol
2. C[C@H](O)O[C@]1(N)COO1; activation energy 47.4 ± 0.6 kcal/mol   reaction energy +10.5 ± 0.6 kcal/mol
3. CC(O)O.N#CCOO; activation energy 71.3 ± 0.6 kcal/mol   reaction energy +15.4 ± 0.6 kcal/mol

Reactions of C=N[C@H]1OCC[C@H](O)C1=C
1. C=C(/C=N/C)C(O)CC=O; activation energy 59.5 ± 0.7 kcal/mol   reaction energy -3.4 ± 0.7 kcal/mol
2. C=N/C=C(/C)C(O)CC=O; activation energy 59.9 ± 0.7 kcal/mol   reaction energy -1.7 ± 0.7 kcal/mol
3. C=CC(N=C)OCCC=O; activation energy 91.8 ± 0.7 kcal/mol   reaction energy +14.4 ± 0.7 kcal/mol
4. C=NC(OCC)C(=C)C=O; activation energy 91.9 ± 0.7 kcal/mol   reaction energy +8.0 ± 0.7 kcal/mol

Reactions of C#CC(N)C=O.CC1C=C1C#N
1. CC1C=C1C(=N)C=C=C(N)C=O; activation energy 35.3 ± 0.8 kcal/mol   reaction energy -22.6 ± 0.8 kcal/mol

Reactions of BOC(C)=O.CC1=C(O)N1
1. BO[C@](C)(O)[C@]1(C)N=C1O; activation energy 2.2 ± 0.7 kcal/mol   reaction energy -45.0 ± 0.7 kcal/mol

Reactions of CC(C)C1=CCC=N1
1. CC(C)C1=NCC=C1; activation energy 27.4 ± 0.6 kcal/mol   reaction energy -2.1 ± 0.6 kcal/mol
2. CC(C)C1=NC=CC1; activation energy 30.3 ± 0.6 kcal/mol   reaction energy -0.1 ± 0.6 kcal/mol